Easiest reactions found, calculated (gas phase, electronic energies; products apart; from a machine-learned potential)

C[C@H](O)[C@H](O)S
→ CC(O)C=S.O: barrier 35.8 ± 0.4 kcal/mol; ΔE +13.0 ± 0.4 kcal/mol
→ CC(O)C=O.S: barrier 50.0 ± 0.4 kcal/mol; ΔE +12.4 ± 0.4 kcal/mol
→ C/C(O)=C\O.S: barrier 63.6 ± 0.4 kcal/mol; ΔE +22.6 ± 0.4 kcal/mol
→ C=CC(O)S.O: barrier 73.9 ± 0.4 kcal/mol; ΔE +17.3 ± 0.4 kcal/mol
→ C/C=C(\O)S.O: barrier 75.3 ± 0.4 kcal/mol; ΔE +12.1 ± 0.4 kcal/mol

O=C(O)C[C@H](O)[C@@H](O)CB(O)O
→ C=C(O)O.O=CC(O)CB(O)O: barrier 48.7 ± 0.8 kcal/mol; ΔE +44.2 ± 0.8 kcal/mol
→ O.O=C1C[C@H](O)[C@H](CB(O)O)O1: barrier 52.3 ± 0.8 kcal/mol; ΔE +12.0 ± 0.8 kcal/mol
→ O.O=C(O)/C=C/C(O)CB(O)O: barrier 62.5 ± 0.8 kcal/mol; ΔE +15.8 ± 0.8 kcal/mol
→ O.O=C1C[C@@H]([C@@H](O)CB(O)O)O1: barrier 64.8 ± 0.8 kcal/mol; ΔE +24.7 ± 0.8 kcal/mol
→ O.O=C(O)C/C(O)=C\CB(O)O: barrier 76.5 ± 0.9 kcal/mol; ΔE +18.6 ± 0.8 kcal/mol
→ C[C@H](O)[C@@H](O)CB(O)O.O=C=O: barrier 82.7 ± 0.8 kcal/mol; ΔE -5.2 ± 0.8 kcal/mol
→ CC(=O)O.O=CC(O)CB(O)O: barrier 92.9 ± 0.8 kcal/mol; ΔE +17.3 ± 0.8 kcal/mol
→ O=CCC(=O)O.OCCB(O)O: barrier 109.0 ± 0.8 kcal/mol; ΔE +24.9 ± 0.8 kcal/mol